Isomers by computed energy, kcal/mol (gas phase, no zero-point energy; best shapes found; ±0.6 kcal/mol)

C[Si](C)(C)/C(O)=C/C(=O)CC#N  0
C[Si](C)(C)C(=O)CC(=O)CC#N  7
C[Si](C)(C)C(=O)/C=C(/O)CC#N  14
C[Si](C)(C)C(=O)CC(=O)C=C=N  25

C#CC(=O)CC(=O)C1CCC1  0
C#CC(=O)/C=C(/O)C1CCC1  5
C=C(OC=C=C=O)C1CCC1  13
C=C1C(=O)C1C(=O)C1CCC1  15

C/C=N/[C@]1(C)S[C@@]1(C)Br  0
C/C=N/[C@]1(C)S[C@]1(C)Br  1
C=C(/N=C/C)C(C)(S)Br  5
C[C@H]1CC([C@](C)(S)Br)=N1  9

CCCSC1=CCCS1  0
C/C=C\C(=S)SCCC  8
C=CCC(=S)SCCC  10
CCCSC(=S)C1CC1  12

O=CCC(=O)CCOB(O)O  0
O=C(/C=C(\O)B(O)O)CCO  23
O=C(/C=C(\O)CCO)B(O)O  29
O=C(CCO)CC(=O)B(O)O  29
O=C1CC(O)(CCO)OB1O  30
O=C(C/C(O)=C\CO)B(O)O  39

C[C@H]1N=C(F)N[C@H]1C=O  0
CC1C=NCOC(F)=N1  15
C[C@@H](NC(=O)F)[C@@H]1C=N1  16
C[C@H]1N=C(F)O[C@@H]2N[C@H]12  18
C=C[C@H]1N[C@H]1OC(=N)F  32

N#CCC(=O)CC(=O)c1ccco1  0
N#CC/C(O)=C\C(=O)c1ccco1  6
N=C=CC(=O)CC(=O)c1ccco1  19
C=C=CC(=O)C(=O)CC(=O)CC#N  33

CC(=O)CC(=O)S(C)(=O)=O  0
CC(=O)/C=C(/O)S(C)(=O)=O  6
CS(=O)(=O)C1(O)CC(=O)C1  9
C=C(O)CC(=O)S(C)(=O)=O  10
C=C1CC(O)(S(C)(=O)=O)O1  21
C=S(=O)(O)C(=O)CC(C)=O  43
C=S1(=O)OC(C)(O)CC1=O  44

CC(=O)C(CCN)OO  0
C[C@]1(O)OO[C@H]1CCN  10
C=C(O)C(CCN)OO  14

CC(=O)C(=N)C(C)C  0
C[C@H]1CO[C@@H](C)C1=N  5
C/C=C(\N)C(C)C=O  7
CC1=C(N)C(C)CO1  7
CCCOC(C)C#N  8
C/C=C(/N)C(C)C=O  9
C=C(C)C(=N)C(C)O  10